Calculated reaction path (electronic energies, gas phase; from a machine-learned potential, ±0.5 kcal/mol)

C/C(N)=C(\O)CN → C=C(O)C(C)=N.N (loss of ammonia)

Reactant (Å):
C 1.993 -1.140 -0.275
C 0.696 -0.558 0.179
N 0.457 -0.596 1.564
C -0.232 -0.066 -0.654
O 0.035 0.021 -2.018
C -1.542 0.487 -0.173
N -1.344 1.632 0.729
H 2.833 -0.556 0.106
H 2.049 -1.161 -1.358
H 2.098 -2.157 0.106
H 1.311 -0.646 2.097
H -0.107 0.186 1.872
H -0.683 -0.398 -2.495
H -2.075 -0.278 0.398
H -2.152 0.733 -1.048
H -2.237 2.018 1.005
H -0.841 2.361 0.241

Transition state (Å), 38.4 kcal/mol above it:
C 1.937 -1.262 -0.256
C 0.647 -0.639 0.210
N 0.389 -0.446 1.491
C -0.314 -0.223 -0.733
O 0.095 0.146 -2.033
C -1.534 0.288 -0.237
N -1.186 1.676 0.825
H 2.788 -0.725 0.163
H 2.015 -1.253 -1.338
H 1.987 -2.294 0.095
H 1.107 -0.872 2.069
H -0.519 1.129 1.420
H -0.267 -0.491 -2.648
H -2.002 -0.305 0.540
H -2.221 0.698 -0.967
H -1.954 2.054 1.366
H -0.712 2.404 0.309

Product (Å), at +2.7 kcal/mol:
C 2.106 -1.318 -0.384
C 0.873 -0.530 -0.048
N 0.691 0.107 1.044
C -0.204 -0.510 -1.073
O 0.239 -0.993 -2.278
C -1.451 -0.097 -0.843
N -1.795 2.003 1.922
H 2.817 -1.271 0.438
H 2.570 -0.929 -1.288
H 1.849 -2.357 -0.582
H 1.495 -0.019 1.654
H -0.919 1.509 1.778
H -0.495 -0.974 -2.898
H -1.737 0.268 0.130
H -2.194 -0.115 -1.629
H -1.862 2.228 2.905
H -1.724 2.881 1.427

Changing bonds at start, saddle and product (Å; atoms numbered as listed): N3–H12 1.01, 1.82, 2.26; C6–N7 1.47, 1.78, 3.49; N7–H12 2.22, 1.05, 1.02